Computed reactions and their energies (gas phase, no zero-point energy; reactants and products apart; closed-shell steps only; from a machine-learned potential, ±0.7 kcal/mol)

CC[C@]12C=C(N)[C@H]1CN2
→ CCC1=CC(N)=CCN1: ΔE = -35.7 kcal/mol  (ring opening)
→ C=N.CCC1=CC(N)=C1: ΔE = 48.9 kcal/mol  (retro-[4+2] cycloaddition)
→ CCC1(C=C=N)CCN1: ΔE = 1.4 kcal/mol

CCC(C#CCNN)CN
→ C=C.NCC=C=CCNN: ΔE = 28.4 kcal/mol  (loss of ethylene)
→ CCC(C#CC=N)CN.N: ΔE = -12.2 kcal/mol  (loss of ammonia)
→ CCC(/C=C1\CNN1)CN: ΔE = -5.5 kcal/mol
→ C#CC(CC)CN.C=NN: ΔE = 14.8 kcal/mol
→ C=N.CCCC#CCNN: ΔE = 22.9 kcal/mol

CC[C@H](O)[C@](F)(CC)C(C)C
→ CCC(=C(C)C)C(O)CC.F: ΔE = 15.4 kcal/mol  (loss of hydrogen fluoride)
→ C/C=C/C(F)(CC)C(C)C.O: ΔE = 10.5 kcal/mol  (loss of water)
→ CC.CCC(F)(C=O)C(C)C: ΔE = 13.1 kcal/mol  (loss of ethane)
→ CC[C@@H]1C[C@H](C)[C@@]1(F)CC.O: ΔE = 12.6 kcal/mol  (loss of water)

C=C1[C@H]2C(=S)[C@@H]12.CC1=CC(F)C1
→ C=C1C=C2S[C@]3(C)C[C@@H](F)[C@@H]3[C@H]12: ΔE = -62.3 kcal/mol
→ C[C@]12C[C@@H](F)[C@H]1CC1=CC(=S)[C@H]12: ΔE = -64.8 kcal/mol
→ C=C1[C@H]2[C@@H]1[C@@]2(S)[C@H]1C(C)=C[C@@H]1F: ΔE = -20.9 kcal/mol  (addition)
→ C=C1[C@H]2[C@H](S[C@H]3C(C)=C[C@@H]3F)[C@@H]12: ΔE = -18.7 kcal/mol  (addition)